Computed barriers and reaction energies (gas phase, no zero-point energy; reactants and products apart; closed-shell steps only; machine-learned potential)

reactant: CCC(/N=C(/C)[SH:2])=[O:1]
product: CC/C(=N/C(C)=[S:2])[OH:1]
bonds: broken S2–H3; formed O1–H3
barrier: 4.3 ± 0.6 kcal/mol
reaction energy: -0.8 ± 0.6 kcal/mol

reactant: C/C(=N/[C:2](=O)[CH2:1]C)[SH:3]
product: CC(N=[C:2]=O)=[S:3].C[CH3:1]
bonds: broken C1–C2, S3–H4; formed C1–H4
barrier: 57.4 ± 0.6 kcal/mol
reaction energy: 11.2 ± 0.6 kcal/mol

reactant: C/[C:4](S)=N/[C:3](=O)[CH2:2][CH3:1]
product: C[CH:4](S)N=[C:3]=O.[CH2:1]=[CH2:2]
bonds: broken C1–H5, C2–C3; formed C4–H5
barrier: 58.3 ± 0.6 kcal/mol
reaction energy: 25.1 ± 0.6 kcal/mol

reactant: CC(/N=[CH:2]\Br)=[S:1].CC1(F)[C:3](C)=[N:4]1
product: CC1=N[C@H:2](Br)[C@@:3]2(C)[C@@](C)(F)[N:4]2[S:1]1
bonds: formed S1–N4, C2–C3
barrier: 29.4 ± 0.9 kcal/mol
reaction energy: -27.2 ± 0.8 kcal/mol

reactant: CC(/N=[CH:2]\Br)=[S:1].CC1=NC1(F)[CH3:3]
product: CC1=N[C@@]1(F)[CH2:3][C@H:2](Br)/N=C(/C)[SH:1]
bonds: broken C3–H4; formed S1–H4, C2–C3
barrier: 44.2 ± 0.8 kcal/mol
reaction energy: -21.6 ± 0.8 kcal/mol

reactant: CC(/N=[CH:2]\Br)=[S:1].CC1=NC1(F)[CH3:3]
product: CC1=NC1(F)[CH2:3][S:1]/C(C)=N\[CH2:2]Br
bonds: broken C3–H4; formed S1–C3, C2–H4
barrier: 49.8 ± 0.9 kcal/mol
reaction energy: -11.9 ± 0.8 kcal/mol

reactant: C[C:1]1=C(Br)N[CH2:2]C1=O
product: C[CH:1]1C(Br)=[NH+][CH:2]=C1[O-]
bonds: broken C2–H3; formed C1–H3
barrier: 60.6 ± 0.6 kcal/mol
reaction energy: 28.8 ± 0.6 kcal/mol

reactant: CC1=C(Br)N[CH2:1]C1=[O:2]
product: Cc1c(Br)[nH][cH:1]c1[OH:2]
bonds: broken C1–H3; formed O2–H3
barrier: 69.3 ± 0.6 kcal/mol
reaction energy: 3.4 ± 0.6 kcal/mol

reactant: C[C:1]1=[C:2](Br)[NH:3]CC1=O
product: C[C@:1]12C(=O)C[N:3]1[C@H:2]2Br
bonds: broken N3–H4; formed C1–N3, C2–H4
barrier: 77.5 ± 2.1 kcal/mol
reaction energy: 40.8 ± 0.6 kcal/mol

reactant: CC1=[C:1]([Br:2])[NH:3]CC1=O
product: CC1=[C:1]=[N:3]CC1=O.[BrH:2]
bonds: broken C1–Br2, N3–H4; formed Br2–H4
barrier: 79.8 ± 2.1 kcal/mol
reaction energy: 80.9 ± 2.1 kcal/mol

reactant: CC1=C(Br)[NH:1]C[C:2]1=[O:3]
product: CC1=C(Br)[N:1]2C[C:2]12[OH:3]
bonds: broken N1–H4; formed N1–C2, O3–H4
barrier: 103.8 ± 0.6 kcal/mol
reaction energy: 61.8 ± 0.6 kcal/mol

reactant: C=C(C)[C@@H]1[C@@H](OC)[CH2:3][C@H:1]1[Br:2]
product: C=C(C)[C@@H]1[C@@H](OC)[CH:3]=[CH:1]1.[BrH:2]
bonds: broken C1–Br2, C3–H4; formed Br2–H4
barrier: 61.0 ± 0.7 kcal/mol
reaction energy: 28.2 ± 0.7 kcal/mol

reactant: CCC(CC)[NH:2]/C=[CH:1]\C
product: CCC(CC)/[N:2]=C/[CH2:1]C
bonds: broken N2–H3; formed C1–H3
barrier: 66.0 ± 0.6 kcal/mol
reaction energy: -5.8 ± 0.6 kcal/mol

reactant: C/C=C\[NH:1][CH:2](CC)[CH2:3]C
product: C/C=C\[NH2:1].CC/[CH:2]=[CH:3]/C
bonds: broken N1–C2, C3–H4; formed N1–H4
barrier: 79.0 ± 0.6 kcal/mol
reaction energy: 17.8 ± 0.6 kcal/mol

reactant: CCC(C[CH3:3])N/[CH:2]=[CH:1]\C
product: CC[C@H]1C[CH2:3][C@@H:2]([CH2:1]C)N1
bonds: broken C3–H4; formed C1–H4, C2–C3
barrier: 92.2 ± 0.6 kcal/mol
reaction energy: -14.0 ± 0.6 kcal/mol

reactant: C=CC[N:3](CO)[C:2](=O)[OH:1]
product: C=CC[NH:3]CO.O=[C:2]=[O:1]
bonds: broken O1–H4, C2–N3; formed N3–H4
barrier: 41.1 ± 0.6 kcal/mol
reaction energy: 5.8 ± 0.6 kcal/mol

reactant: C=CC[N:1](C(=O)O)[CH2:2][OH:3]
product: C=CC[NH:1]C(=O)O.[CH2:2]=[O:3]
bonds: broken N1–C2, O3–H4; formed N1–H4
barrier: 58.2 ± 0.6 kcal/mol
reaction energy: 18.7 ± 0.6 kcal/mol

reactant: O=C(O)N(C[OH:1])C[CH:2]=[CH2:3]
product: O=C(O)N1C[O:1][CH:2]([CH3:3])C1
bonds: broken O1–H4; formed O1–C2, C3–H4
barrier: 59.6 ± 0.7 kcal/mol
reaction energy: -9.9 ± 0.6 kcal/mol

reactant: C=CCN(C[OH:3])[C:2](=O)[OH:1]
product: C=CCN1C[O:3][C:2]1=O.[OH2:1]
bonds: broken O1–C2, O3–H4; formed O1–H4, C2–O3
barrier: 69.9 ± 0.7 kcal/mol
reaction energy: 28.5 ± 0.6 kcal/mol

reactant: C[Si](C)(C)[N:3]([C:2](=O)[OH:1])[SiH3:4]
product: C[Si](C)(C)[N:3]=[C:2]=O.[OH:1][SiH3:4]
bonds: broken O1–C2, N3–Si4; formed O1–Si4
barrier: 31.4 ± 0.6 kcal/mol
reaction energy: 3.1 ± 0.6 kcal/mol

reactant: C[Si](C)(C)[N:3]([SiH3])[C:2](=O)[OH:1]
product: C[Si](C)(C)[NH:3][SiH3].O=[C:2]=[O:1]
bonds: broken O1–H4, C2–N3; formed N3–H4
barrier: 45.9 ± 0.6 kcal/mol
reaction energy: 1.9 ± 0.6 kcal/mol

reactant: COC[N:3](C1CCC1)[C:2](=O)[OH:1]
product: COC[NH:3]C1CCC1.O=[C:2]=[O:1]
bonds: broken O1–H4, C2–N3; formed N3–H4
barrier: 42.4 ± 0.8 kcal/mol
reaction energy: 2.8 ± 0.8 kcal/mol

reactant: COCN(C(=O)O)[CH:1]1[CH2:2][CH2:3][CH2:4]1
product: COCN(C(=O)O)[CH:1]=[CH2:4].[CH2:2]=[CH2:3]
bonds: broken C1–C2, C3–C4
barrier: 70.5 ± 2.1 kcal/mol
reaction energy: 20.7 ± 0.8 kcal/mol

reactant: COCN(C(=O)O)[CH:1]1C[CH2:2][CH2:3]1
product: COCN(C(=O)O)[C:1](C[CH3:2])=[CH2:3]
bonds: broken C1–H4, C2–C3; formed C2–H4
barrier: 83.7 ± 2.2 kcal/mol
reaction energy: -6.3 ± 0.8 kcal/mol